Calculated start, saddle point and product (electronic energies, gas phase; ±0.5 kcal/mol)

CC(=S)N[C@@]1(C)CN[C@@H]1Cl → CC(=S)NC1(C)C=NC1.Cl (loss of hydrogen chloride)

Start (Å)
C -0.542 -1.913 -1.411
C 0.555 -1.945 -0.381
S 1.413 -3.327 -0.094
N 0.842 -0.809 0.284
C 0.211 0.499 0.184
C 0.451 1.155 -1.156
C -1.224 0.525 0.786
N -0.621 0.867 2.085
C 0.604 1.284 1.471
Cl 0.747 3.068 1.217
H -1.319 -1.185 -1.190
H -0.108 -1.665 -2.379
H -0.976 -2.903 -1.485
H 1.588 -0.916 0.954
H 0.030 0.551 -1.955
H 1.521 1.261 -1.331
H -0.006 2.142 -1.192
H -1.773 -0.414 0.792
H -1.828 1.320 0.344
H -1.089 1.529 2.686
H 1.525 1.011 1.984

Saddle point (Å), 28.6 kcal/mol above the start
C -0.579 -1.942 -1.491
C 0.537 -2.121 -0.499
S 1.333 -3.547 -0.331
N 0.883 -1.044 0.248
C 0.286 0.269 0.240
C 0.551 1.103 -1.009
C -1.191 0.381 0.774
N -0.609 1.160 1.880
C 0.609 1.082 1.474
Cl 0.176 3.843 1.634
H -1.343 -1.243 -1.154
H -0.166 -1.564 -2.426
H -1.032 -2.906 -1.689
H 1.655 -1.210 0.875
H 0.048 0.668 -1.870
H 1.621 1.131 -1.203
H 0.199 2.123 -0.851
H -1.648 -0.546 1.102
H -1.859 0.983 0.163
H -0.947 1.947 2.447
H 1.472 1.568 1.902

Product (Å), 10.2 kcal/mol from the start
C -0.657 -2.028 -1.411
C 0.477 -2.177 -0.433
S 1.166 -3.643 -0.126
N 0.925 -1.060 0.173
C 0.436 0.298 0.025
C 0.785 0.923 -1.316
C -1.009 0.581 0.553
N -0.411 1.452 1.606
C 0.777 1.171 1.209
Cl -1.482 3.564 3.720
H -1.308 -1.186 -1.185
H -0.246 -1.883 -2.409
H -1.236 -2.945 -1.420
H 1.691 -1.217 0.810
H 0.346 0.359 -2.136
H 1.866 0.936 -1.450
H 0.414 1.946 -1.362
H -1.516 -0.279 0.983
H -1.670 1.126 -0.120
H -1.062 2.663 2.876
H 1.709 1.535 1.630

Bond lengths, start to saddle to product (Å; atoms in order): N8–H20 1.01, 1.03, 1.87; C9–Cl10 1.81, 2.80, 4.14; Cl10–H20 2.81, 2.35, 1.30


NC1(N)O[SiH2]1 → NC(=[NH2+])O[SiH2-] (ring opening)

Start (Å)
N 0.602 -1.530 -0.121
C 0.225 -0.188 0.195
N 0.243 0.001 1.612
O 1.062 0.771 -0.480
Si -0.508 1.007 -1.014
H -0.034 -2.195 0.298
H 0.597 -1.678 -1.120
H -0.009 0.950 1.849
H -0.409 -0.620 2.070
H -1.117 2.291 -0.625
H -0.741 0.692 -2.434

Saddle point (Å), 9.8 kcal/mol above the start
N 0.558 -1.562 -0.088
C 0.361 -0.265 0.291
N 0.201 -0.042 1.630
O 0.853 0.689 -0.450
Si -0.846 1.003 -1.080
H 0.002 -2.260 0.376
H 0.608 -1.683 -1.086
H -0.002 0.918 1.852
H -0.363 -0.702 2.136
H -0.910 2.469 -0.807
H -0.551 0.936 -2.543

Product (Å), 1.7 kcal/mol from the start
N 0.499 -1.629 -0.032
C 0.355 -0.360 0.374
N 0.146 -0.116 1.675
O 0.450 0.582 -0.441
Si -1.114 1.276 -1.377
H 0.311 -2.408 0.569
H 0.526 -1.779 -1.024
H -0.084 0.829 1.921
H -0.054 -0.847 2.331
H -0.730 2.703 -1.062
H -0.391 1.252 -2.704

Changing bonds at start, saddle and product (Å; atoms numbered as listed): C2–Si5 1.85, 2.22, 2.81